Computed reactions and their energies (gas phase, electronic energies; products apart; closed-shell steps only; machine-learned potential, ±3 kJ/mol)

From CC[C@]1(C)NCC[C@H]1C
→ C=C(CC)C(C)CCN: reaction energy +58 kJ/mol
→ C.CCC1=NCCC1C: reaction energy +30 kJ/mol  (loss of methane)
→ C.C/C=C1/NCCC1C: reaction energy +66 kJ/mol  (loss of methane)
→ CC.CC1=NCCC1C: reaction energy +39 kJ/mol  (loss of ethane)